Easiest computed reactions found for C=CCCC(=O)Cl, by partner (electronic energies, gas phase; reactants and products apart; from a machine-learned potential, ±0.7 kcal/mol)

hydrogen chloride: C=CCCC(O)(Cl)Cl, barrier 35.7 kcal/mol, ΔE +0.4 kcal/mol
ethanol: C=CCCC(=O)OCC.Cl, barrier 16.9 kcal/mol, ΔE -12.9 kcal/mol
ozone: O=C(Cl)CCC1COOO1, barrier 4.1 kcal/mol, ΔE -57.0 kcal/mol
nitrone: CN1CC(CCC(=O)Cl)CO1, barrier 14.4 kcal/mol, ΔE -30.7 kcal/mol
hydrogen cyanide: N=CC/C=C/CC(=O)Cl, barrier 35.6 kcal/mol, ΔE -9.2 kcal/mol
formic acid: C=CCCC(O)(Cl)OC=O, barrier 17.2 kcal/mol, ΔE -2.1 kcal/mol
hydroxylamine: C=CCCC(=O)NO.Cl, barrier 4.5 kcal/mol, ΔE -10.7 kcal/mol